Loss of hydrogen cyanide, calculated barrier and reaction energy (gas phase, electronic energies; products apart; closed-shell steps only; machine-learned potential, ±0.7 kcal/mol)

barrier, reaction energy in kcal/mol
- C=NOC=C=C(C)N → C#N.C/C(N)=C\C=O: 26.3, -56.3
- CCC(C)(C=N)/C(F)=C(\C)N → C#N.CC/C(C)=C(/F)C(C)N: 56.1, 10.1
- C=NO[Si@@H](SC)C(=O)[C@H](C)O → C#N.CS[Si@H](O)C(=O)[C@H](C)O: 56.7, -33.0
- C=NC1=NC(C)=CC1 → C#N.CC1=CC[C]N1: 80.3, 42.6
- C=C(C)N(C)CCC=N → C#N.C=C(C)N(C)CC: 102.1, 8.1